Loss of carbon monoxide, calculated barrier and reaction energy (gas phase, no zero-point energy; products apart; closed-shell steps only; from a machine-learned potential, ±0.7 kcal/mol)

barrier, reaction energy in kcal/mol
O=CC1=NCN=CC1=O>>O=C1[C]NCN=C1.[C-]#[O+]  58  36
CC(C#N)(C=O)[Si](C)(C)C>>CC(C#N)[Si](C)(C)C.[C-]#[O+]  75  1
O=C=C1CN=CC(O)(O)C1>>OC1(O)C=NC=CC1.[C-]#[O+]  69  -3
C[SiH2]C(=O)C=O>>C[SiH2][C]O.[C-]#[O+]  61  57
COC(=O)[C@@]1(C)CC[C@@H]1S>>CO[C@@]1(C)CC[C@@H]1S.[C-]#[O+]  103  23
O=C=C1CN=CC(O)(O)C1>>C=CC/N=C\C(=O)O.[C-]#[O+]  58  0
CCC(C)C(N)=C=O>>CCC(C)C=N.[C-]#[O+]  73  -8
O=C(F)C1(F)CC=CC1>>FC1(F)CC=CC1.[C-]#[O+]  94  8
O=C=C1O[C@@]2(Br)O[C@@H]12>>O=C=CC(=O)Br.[C-]#[O+]  9  -80
O=C=C1CN=CC(O)(O)C1>>O[C@@]12C=NC[C@@H](C1)O2.[C-]#[O+]  68  12